Computed reactions and their energies (gas phase, no zero-point energy; products apart; closed-shell steps only; ±0.6 kcal/mol)

Nc1ccc(-c2cc[nH]n2)cc1

| product | reaction energy (kcal/mol) |
|---|---|
| N=C1C=CC(c2cc[nH]n2)=CC1 | 27 |

* * *

C/C(F)=C(\C=S)C(N)S

| product | reaction energy (kcal/mol) |
|---|---|
| C=C(F)/C(=C\S)C(N)S | 7 |
| C[C@@]1(F)SC=C1[C@H](N)S | 4 |
| C/C(F)=C(\C=S)C([NH3+])[S-] | 20 |
| C/C(F)=C1/[C@H](S)N[C@@H]1S | 13 |
| CC(F)=C=CS.NC=S | 27 |
| C=C(F)/C(C=S)=C\N.S | 11 |
| C[C@@H](F)C1=CS[NH2+][C@H]1[S-] | 19 |
| N[C@@H](S)C1=CSC[C@H]1F | -14 |